Computed reactions and their energies (gas phase, no zero-point energy; reactants and products apart; closed-shell steps only)

product, reaction energy (kcal/mol)

Reactions of C=C(C)/C(OC)=C(/C)OCC
CCC/C(C)=C(/OC)C(C)=O	-22.3 ± 0.5
C=C=C(OC)C(=C)C.CCO	+27.6 ± 0.5
COC1=C(C)O[C@H](C)C[C@@H]1C	-24.6 ± 0.4

Reactions of C[C@H]1CO[C@@H]([C@H](N)F)C1=O
C[C@H]1CO[C@@H](C=N)C1=O.F	+16.7 ± 0.7
CC1CO/C(=C/F)C1=O.N	+26.8 ± 0.7
C[C@H]1CO[C@H](N)[C@@H](F)C1=O	+5.3 ± 0.7
CC(C=O)CO/C=C(\N)F	+28.0 ± 0.7
CC1=C(O)[C@H]([C@H](N)F)OC1	+9.8 ± 0.7
CC(=C=O)COCC(N)F	+24.4 ± 0.7

Reactions of B[C@H]1CO[C@H](C)C1
[BH3-][C@H]1C=[O+][C@H](C)C1	+13.4 ± 0.5
BC(=C)CC(C)O	+4.9 ± 0.5
BC1(C)CCCO1	+1.8 ± 0.5

Reactions of CC[C@]1(N)[C@H]2N[C@H]21
CC/C(N)=C\C=N	-51.2 ± 0.5
CCC(=N)C1CN1	-30.9 ± 0.5
CCC(=N)C1[CH-][NH2+]1	+15.6 ± 0.5

Reactions of C=Cn1nn[nH]c1=O.C=N/C(F)=C/N
C=N[C@](F)(C=N)[C@H](C)n1nn[nH]c1=O	-24.4 ± 1.0
C=CN1NN(C(F)(C=N)N=C)NC1=O	+23.4 ± 1.0

Reactions of CB1CNN1.ON/C=C/S
CB(N)CNS/C=C/NO	-53.0 ± 0.7
CB1CN(C(S)CNO)N1	-25.9 ± 0.7
CB1CNN1C(S)CNO	-24.9 ± 0.7

Reactions of O=C[C@]1(O)C[C@H]2C[C@]1(CF)O2
O=C1C[C@H]2C[C@](CF)(O2)[C@H]1O	-13.0 ± 0.8
C=CCC(O)(C=O)C(=O)CF	-5.5 ± 0.8
C=C(CF)C(O)(C=O)CC=O	-3.5 ± 0.8
O=C[C@]1(O)C[C@H](O)C=C1CF	-15.8 ± 0.8
O=CC(=O)C[C@H]1C[C@H](CF)O1	+3.9 ± 0.8

Reactions of CC1(C)CBCO1
CC1(C)C=[BH-]C[OH+]1	+44.7 ± 0.5
B=CC(C)(C)OC	+42.7 ± 0.5
COC1(C)CBC1	+23.9 ± 0.5
C=C(C)CBCO	+12.9 ± 0.5
C.CC1=[O+]C=[BH-]C1	+35.8 ± 0.5